Computed reactions, easiest found (gas phase, no zero-point energy; reactants and products apart; closed-shell steps only; from a machine-learned potential)

CNO/C(C(=S)OC)=C(/C)O
* C[NH2+]O/C(C(=S)OC)=C(/C)[O-], barrier 45 ± 3 kJ/mol, energy change +40 ± 3 kJ/mol  ([1,5] hydrogen shift)

CC=C=C1CS1.O=C(S)CCO
* CC/C(OC(=S)CCO)=C1/CS1, barrier 131 ± 4 kJ/mol, energy change -90 ± 4 kJ/mol  (addition)
* CC/C(OCCC(=O)S)=C1\CS1, barrier 229 ± 4 kJ/mol, energy change -124 ± 4 kJ/mol  (addition)

C=C=CC1=C(N)C1
* C=C/C=C1/CC1=N, barrier 140 ± 2 kJ/mol, energy change -66 ± 2 kJ/mol  ([1,5] hydrogen shift)
* C=C/C=C1C=C\1N, barrier 204 ± 2 kJ/mol, energy change -54 ± 2 kJ/mol  ([1,5] hydrogen shift)
* C#C/C=C1/CC1N, barrier 233 ± 2 kJ/mol, energy change -22 ± 2 kJ/mol  ([1,5] hydrogen shift)
* C=C=CC(=C)C=N, barrier 299 ± 2 kJ/mol, energy change -128 ± 2 kJ/mol
* C=C=CC(C)=C=N, barrier 318 ± 2 kJ/mol, energy change -104 ± 2 kJ/mol
* C=C/C=C1C=C/1N, barrier 329 ± 2 kJ/mol, energy change -54 ± 2 kJ/mol  ([1,5] hydrogen shift)

FC(F)(F)O[C@@H]1C[C@@H]2CCC[C@H]1C2
* C1C[C@H]2[C@H]3C[C@@H]1C[C@@H]23.OC(F)(F)F, barrier 268 ± 4 kJ/mol, energy change +88 ± 4 kJ/mol
* FC(F)(F)OCCC1CC=CCC1, barrier 390 ± 9 kJ/mol, energy change +64 ± 4 kJ/mol
* FC(F)F.O=C1C[C@@H]2CCC[C@H]1C2, barrier 496 ± 4 kJ/mol, energy change +47 ± 4 kJ/mol